Easiest reactions found, calculated (electronic energies, gas phase; products apart; ±0.6 kcal/mol)

product, barrier, reaction energy (kcal/mol)

**CON(C#N)C(C)NO**
C=O.CC(N=C=N)NO	33.9	-23.6
CON(C#N)C(C)=N.O	63.0	-30.1
C=CN(C#N)OC.NO	81.7	24.9